[3,3] sigmatropic shift, calculated (gas phase, no zero-point energy)

barrier, reaction energy in kcal/mol
- FC(=C=S)OC1=CCN1 → O=C1NCC1SC#CF: 12.5 ± 0.7, -21.0 ± 0.6
- C=C1SC(=S)C1OC#N → O=C=NCC1=CC(=S)S1: 25.0 ± 0.7, -21.8 ± 0.7
- C/C=C/C/P(=[NH+]/N)=C(/O)[S-] → C=CC(C)S/C(O)=P/NN: 29.3 ± 0.7, 16.8 ± 0.7
- C=COC(C=N)C/C(C)=N\O → C/C(C/C=C/NCC=O)=N/O: 37.1 ± 0.8, -9.2 ± 0.8
- COC/C(CF)=N/SCC#N → C=C=NC(CF)(COC)N=S: 49.1 ± 0.8, 44.9 ± 2.1
- O=C(Cl)C1OC/C(=C/Cl)S1 → S=C1COC=C(Cl)OC1Cl: 52.1 ± 0.7, 29.8 ± 0.7